Isomers, calculated energies in kJ/mol (electronic energies, gas phase; best shapes found; ±3 kJ/mol)

isomer,energy
C=[NH+]C(C(C)=O)C(C)(C)C,0
C=[N+](/C=C(/C)O)C(C)(C)C,5
CC(=O)C1C[NH+]1C(C)(C)C,6